Calculated reactions (gas phase, no zero-point energy; relative to separate molecules; closed-shell steps only; machine-learned potential)

reactant: CC(S)/C=N/O.CNC#CN=O
product: CN=C=C(N=O)[C@H](NO)[C@H](C)S
barrier: 21.7 ± 0.8 kcal/mol

reactant: CC(S)/C=N/O.CNC#CN=O
product: CN[C][C@]1(N=O)[C@H]([C@H](C)S)N1O
barrier: 22.9 ± 0.9 kcal/mol


reactant: S=NN1CCC2=C(C2)C1
product: C=C1CC12CCN=NS2
barrier: 49.6 ± 0.6 kcal/mol

reactant: S=NN1CCC2=C(C2)C1
product: C1=C2CC23CCN1NS3
barrier: 58.4 ± 0.6 kcal/mol


reactant: CCC(C)(O)/N=C/C(C)(C)O
product: C/C(O)=N/CC(C)(C)O.C=C
barrier: 56.8 ± 0.8 kcal/mol

reactant: CCC(C)(O)/N=C/C(C)(C)O
product: C.CCC(=O)/N=C/C(C)(C)O
barrier: 85.7 ± 0.8 kcal/mol

reactant: CCC(C)(O)/N=C/C(C)(C)O
product: C.CCC(C)(O)/N=C/C(C)=O
barrier: 96.7 ± 0.8 kcal/mol

reactant: CCC(C)(O)/N=C/C(C)(C)O
product: C.C/C=C(O)/N=C/C(C)(C)O
barrier: 111.8 ± 0.9 kcal/mol


reactant: O=N[C@]12CC[C@H]1CNN2
product: O[N-][C@]12CC[C@H]1CN=[NH+]2
barrier: 23.2 ± 0.6 kcal/mol

reactant: O=N[C@]12CC[C@H]1CNN2
product: [O-]N[C@]12CC[C@H]1C[NH+]=N2
barrier: 38.2 ± 0.7 kcal/mol

reactant: O=N[C@]12CC[C@H]1CNN2
product: O/N=C1/CCC=CNN1
barrier: 45.4 ± 0.7 kcal/mol

reactant: O=N[C@]12CC[C@H]1CNN2
product: O=N[C@]12CC[C@H]1[CH-]N[NH2+]2
barrier: 83.5 ± 0.6 kcal/mol

reactant: O=N[C@]12CC[C@H]1CNN2
product: O=NC1=NNCCCC1
barrier: 92.2 ± 0.6 kcal/mol


reactant: CCC(CS)(OC)C(C)=O
product: C=S.CC/C(OC)=C(\C)O
barrier: 48.1 ± 0.7 kcal/mol

reactant: CCC(CS)(OC)C(C)=O
product: C=O.CC/C(CS)=C(\C)O
barrier: 57.3 ± 0.7 kcal/mol

reactant: CCC(CS)(OC)C(C)=O
product: C=O.CC/C(CS)=C(/C)O
barrier: 58.0 ± 0.8 kcal/mol

reactant: CCC(CS)(OC)C(C)=O
product: C=C.CO/C(CS)=C(\C)O
barrier: 61.6 ± 0.7 kcal/mol

reactant: CCC(CS)(OC)C(C)=O
product: CC/C(=C\S)C(C)=O.CO
barrier: 72.2 ± 0.7 kcal/mol

reactant: CCC(CS)(OC)C(C)=O
product: C=S.CCC(OC)C(C)=O
barrier: 79.8 ± 0.7 kcal/mol


reactant: O=C1COCC1OF
product: O=CCOCC(=O)F
barrier: 21.8 ± 0.7 kcal/mol

reactant: O=C1COCC1OF
product: O=C1COCC(F)O1
barrier: 32.4 ± 0.6 kcal/mol

reactant: O=C1COCC1OF
product: F.O=C1COCC1=O
barrier: 38.8 ± 2.1 kcal/mol

reactant: O=C1COCC1OF
product: F.O=C1COC=CO1
barrier: 41.5 ± 2.1 kcal/mol

reactant: O=C1COCC1OF
product: O=CC(=O)COCF
barrier: 41.6 ± 2.1 kcal/mol